Calculated start, saddle point and product (gas phase, electronic energies; ±0.4 kcal/mol)

FC1=C(Cl)CN1 → C=C(Cl)C(=N)F (ring opening)

9
reactant, positions in Å
F 0.02 1.46 -1.84
C 0.04 0.66 -0.80
C 0.97 0.07 -0.04
Cl 2.65 0.19 0.16
C -0.14 -0.51 0.80
N -1.11 0.25 -0.09
H -0.27 -1.59 0.74
H -0.19 -0.16 1.82
H -1.72 -0.36 -0.62

9
transition state, 28.5 kcal/mol above the reactant
F -0.19 0.45 -2.20
C -0.14 0.32 -0.88
C 0.91 -0.01 -0.08
Cl 2.58 0.32 -0.23
C 0.20 -0.34 1.11
N -1.22 0.47 -0.10
H -0.41 -1.23 1.13
H 0.49 0.06 2.07
H -2.07 0.06 -0.52

9
product, -25.3 kcal/mol relative to the reactant
F 0.08 0.36 -2.08
C -0.37 0.20 -0.82
C 0.72 0.05 0.18
Cl 2.31 0.42 -0.35
C 0.46 -0.35 1.42
N -1.59 0.18 -0.53
H -0.56 -0.58 1.70
H 1.26 -0.46 2.14
H -2.17 0.27 -1.35

Bond lengths, start to saddle to product (Å; atoms in order): C5-N6 1.51, 2.03, 2.87


CO/C([O-])=C\C(C)=O → C=C([O-])C=C=O.CO (loss of methanol)

15
reactant, positions in Å
C 0.35 1.04 -1.08
C 1.40 0.14 -1.34
O 2.26 0.35 -2.23
C 1.56 -1.15 -0.54
C -0.71 0.98 -0.15
O -1.59 1.82 0.02
O -0.73 -0.16 0.66
C -1.78 -0.18 1.60
H 0.33 1.93 -1.70
H 0.68 -1.78 -0.65
H 1.67 -0.94 0.52
H 2.44 -1.66 -0.92
H -1.69 -1.12 2.14
H -2.76 -0.12 1.11
H -1.71 0.66 2.29

15
transition state, 53.4 kcal/mol above the reactant
C 0.09 1.19 -1.28
C 1.28 0.54 -0.67
O 2.20 1.27 -0.29
C 1.22 -0.91 -0.52
C -1.07 0.59 -1.52
O -2.10 0.16 -1.81
O -1.05 -1.22 0.75
C -1.06 -0.28 1.75
H 0.12 2.25 -1.48
H 0.17 -1.13 0.18
H 2.15 -1.31 -0.12
H 0.93 -1.40 -1.45
H -1.33 -0.70 2.74
H -1.76 0.55 1.57
H -0.06 0.20 1.90

15
product, 40.8 kcal/mol relative to the reactant
C -0.03 1.27 -1.45
C 1.06 0.47 -0.72
O 1.77 1.14 0.07
C 1.11 -0.89 -0.99
C -1.14 0.74 -1.88
O -2.14 0.24 -2.25
O -0.57 -1.50 1.50
C -0.67 -0.21 2.05
H 0.10 2.33 -1.53
H -0.09 -1.39 0.65
H 1.90 -1.49 -0.54
H 0.55 -1.31 -1.82
H -1.02 -0.31 3.08
H -1.40 0.41 1.51
H 0.28 0.32 2.04

Changing bonds at start, saddle and product (Å; atoms numbered as listed): C4-H10 1.09, 1.28, 2.10; C5-O7 1.40, 2.90, 4.09; O7-H10 2.51, 1.34, 0.98


O=C=C1SC1Cl → O=C1S/C1=C/Cl ([1,3] shift of a group)

7
reactant, positions in Å
O 0.63 1.38 2.31
C 0.26 0.69 1.45
C -0.28 -0.06 0.53
S -0.37 -1.76 0.05
C -0.35 -0.22 -0.91
Cl 1.05 0.16 -1.90
H -1.27 0.02 -1.42

7
transition state, 19.8 kcal/mol above the reactant
O 0.77 1.18 2.24
C 0.32 0.57 1.36
C -0.26 -0.16 0.41
S -0.70 -1.85 0.48
C -0.30 0.06 -0.97
Cl 1.02 0.65 -1.87
H -1.16 -0.22 -1.54

7
product, -9.1 kcal/mol relative to the reactant
O 1.00 0.52 2.17
C 0.30 -0.02 1.39
C -0.24 -0.22 0.11
S -0.95 -1.38 1.25
C -0.26 0.17 -1.16
Cl 0.72 1.46 -1.72
H -0.89 -0.30 -1.91

Bond lengths, start to saddle to product (Å; atoms in order): S4-C5 1.81, 2.43, 2.95; C2-S4 2.89, 2.78, 1.85